Computed reactions, easiest found (electronic energies, gas phase; products apart; closed-shell steps only)

C=CCC(=C=O)CC=C
* O=C=C1C=CCCCC1, barrier 205 ± 2 kJ/mol; ΔE = -91 ± 2 kJ/mol
* C=CCC#COCC=C, barrier 245 ± 2 kJ/mol; ΔE = 165 ± 2 kJ/mol  ([3,3] sigmatropic shift)

---

O=C=C(C[SiH3])c1cccs1
* O=CC1(c2cccs2)C[SiH2]1, barrier 122 ± 3 kJ/mol; ΔE = 12 ± 3 kJ/mol
* O=C1[SiH2]C/C1=C1\CC=CS1, barrier 283 ± 9 kJ/mol; ΔE = 33 ± 3 kJ/mol
* O=C1C(C[SiH3])=C2C=CC1S2, barrier 340 ± 3 kJ/mol; ΔE = 270 ± 3 kJ/mol  (ring closure (ring of 5))
* O=C1C(C[SiH3])=C=CC1C=S, barrier 349 ± 3 kJ/mol; ΔE = 292 ± 3 kJ/mol  ([3,3] sigmatropic shift)

---

C=CCC(=C=O)B(O)O
* O=C1C[C@@H]2C[C@]12B(O)O, barrier 155 ± 3 kJ/mol; ΔE = 23 ± 3 kJ/mol
* CC1CC(=C=O)B(O)O1, barrier 254 ± 3 kJ/mol; ΔE = -31 ± 3 kJ/mol
* O=C=C1CCCOB1O, barrier 297 ± 3 kJ/mol; ΔE = -38 ± 3 kJ/mol

---

CC(=O)NCC(=C=O)S(C)(=O)=O
* C=C(C(=O)OC(C)=N)S(C)(=O)=O, barrier 137 ± 4 kJ/mol; ΔE = 36 ± 4 kJ/mol  ([3,3] sigmatropic shift)
* CC1=NCC(S(C)(=O)=O)C(=O)O1, barrier 247 ± 4 kJ/mol; ΔE = -32 ± 4 kJ/mol
* C=S1(=O)OC(=O)C1CNC(C)=O, barrier 341 ± 4 kJ/mol; ΔE = 155 ± 4 kJ/mol
* C=S(=O)=C(CNC(C)=O)C(=O)O, barrier 437 ± 4 kJ/mol; ΔE = 139 ± 4 kJ/mol

---

CCC(=C=O)P(C)C
* C=P(C)=C(C=O)CC, barrier 231 ± 2 kJ/mol; ΔE = 116 ± 2 kJ/mol  ([1,4] hydrogen shift)
* C=PC.CCC#CO, barrier 262 ± 2 kJ/mol; ΔE = 274 ± 2 kJ/mol
* CC/C(=P\C)C(C)=O, barrier 282 ± 3 kJ/mol; ΔE = 3 ± 2 kJ/mol  ([1,3] shift of a group)
* C/C=C(/C=O)P(C)C, barrier 292 ± 2 kJ/mol; ΔE = 2 ± 2 kJ/mol  ([1,3] hydrogen shift)
* C=PC.CCC=C=O, barrier 301 ± 3 kJ/mol; ΔE = 150 ± 2 kJ/mol

---

C#CC(=C=O)CC=O
* C#CC1=CCOC1=O, barrier 120 ± 1 kJ/mol; ΔE = -101 ± 1 kJ/mol
* C#CC1C=COC1=O, barrier 153 ± 2 kJ/mol; ΔE = -67 ± 1 kJ/mol
* C#CC(=C)C=O.[C-]#[O+], barrier 206 ± 2 kJ/mol; ΔE = -2 ± 1 kJ/mol  (loss of carbon monoxide)
* O=C1OC2C=C=C1C2, barrier 278 ± 1 kJ/mol; ΔE = 180 ± 1 kJ/mol
* C#CC(=C=O)/C=C/O, barrier 287 ± 1 kJ/mol; ΔE = 32 ± 1 kJ/mol  ([1,3] hydrogen shift)

---

CN(C)C(=C=O)CN
* CN(C)C1CNC1=O, barrier 262 ± 2 kJ/mol; ΔE = -83 ± 2 kJ/mol
* C=NC.NCC#CO, barrier 269 ± 2 kJ/mol; ΔE = 176 ± 2 kJ/mol
* CNC.NC=C=C=O, barrier 278 ± 2 kJ/mol; ΔE = 57 ± 2 kJ/mol  (loss of dimethylamine)
* C=N.CN(C)C=C=O, barrier 284 ± 3 kJ/mol; ΔE = 105 ± 2 kJ/mol
* C/N=C(\CN)C(C)=O, barrier 309 ± 3 kJ/mol; ΔE = -94 ± 2 kJ/mol  ([1,3] shift of a group)

---

C=CCCC(=C=O)CC#N
* C=CCC(=O)C(=C)CC#N, barrier 173 ± 3 kJ/mol; ΔE = -39 ± 3 kJ/mol  ([3,3] sigmatropic shift)
* CC1CC/C(=C/C#N)C1=O, barrier 199 ± 3 kJ/mol; ΔE = -114 ± 3 kJ/mol
* N#CC1CCCCC1=C=O, barrier 365 ± 3 kJ/mol; ΔE = -96 ± 3 kJ/mol

---

C#CCCC(=C=O)c1ccccc1
* C#CC/C=C(/C=O)c1ccccc1, barrier 276 ± 2 kJ/mol; ΔE = -8 ± 2 kJ/mol  ([1,3] hydrogen shift)
* O=C1C=CCC=C1c1ccccc1, barrier 328 ± 9 kJ/mol; ΔE = -194 ± 2 kJ/mol

---

O=C=C(CF)CB(O)O
* C=C(CB(O)O)C(=O)F, barrier 199 ± 3 kJ/mol; ΔE = -104 ± 3 kJ/mol  ([1,3] shift of a group)
* O=C1OB(O)CC1CF, barrier 200 ± 3 kJ/mol; ΔE = -111 ± 3 kJ/mol
* OB1CC(CF)=C(O)O1, barrier 207 ± 3 kJ/mol; ΔE = -19 ± 3 kJ/mol
* OB1CC(CF)O1.[C-]#[O+], barrier 254 ± 3 kJ/mol; ΔE = 49 ± 3 kJ/mol  (loss of carbon monoxide)
* O=C/C(=C\B(O)O)CF, barrier 302 ± 3 kJ/mol; ΔE = -18 ± 3 kJ/mol  ([1,3] hydrogen shift)
* O=C1[C@@H](B(O)O)[C@H]1CF, barrier 309 ± 3 kJ/mol; ΔE = 76 ± 3 kJ/mol

---

O=C=C(CC(=O)O)Cc1ccc(Cl)cc1
* CC(=C=O)Cc1ccc(Cl)cc1.O=C=O, barrier 319 ± 4 kJ/mol; ΔE = -22 ± 4 kJ/mol  (loss of carbon dioxide)
* O=C=C1CC2=C[C@@H]3C(Cl)=C[C@H]2O[C@]3(O)C1, barrier 342 ± 4 kJ/mol; ΔE = 286 ± 4 kJ/mol

---

O=C=C(CCO)CCCl
* OC1=C(CCCl)CCO1, barrier 176 ± 3 kJ/mol; ΔE = -42 ± 3 kJ/mol
* O=C1OCCC1CCCl, barrier 201 ± 3 kJ/mol; ΔE = -138 ± 3 kJ/mol
* C=C(C=O)CCCl.C=O, barrier 240 ± 3 kJ/mol; ΔE = 61 ± 3 kJ/mol  (loss of formaldehyde)
* C=CC(=C=O)CCO.Cl, barrier 258 ± 3 kJ/mol; ΔE = 63 ± 3 kJ/mol  (loss of hydrogen chloride)
* C=CC(=C=O)CCCl.O, barrier 294 ± 3 kJ/mol; ΔE = 34 ± 3 kJ/mol  (loss of water)
* C=O.CC(=C=O)CCCl, barrier 393 ± 3 kJ/mol; ΔE = 80 ± 3 kJ/mol  (loss of formaldehyde)